Isomers by computed energy, kJ/mol (gas phase, electronic energies; best shapes found; ±2 kJ/mol)

COCC(Cl)C(=O)[O-]  0
CO/C([O-])=C(\Cl)CO  86
COC(=O)C(Cl)C[O-]  116